Calculated reactions, lowest barriers found (gas phase, no zero-point energy; reactants and products apart; machine-learned potential)

Reactions of OCSC(Cl)=C=S

| product | reaction energy (kJ/mol) | barrier (kJ/mol) | kind |
|---|---|---|---|
| C=O.S=C1SC1Cl | 60 ± 2 | 166 ± 2 | loss of formaldehyde |
| C=O.S=CC(=S)Cl | 49 ± 2 | 166 ± 2 | loss of formaldehyde |
| C=O.S=C=C(S)Cl | 86 ± 2 | 217 ± 2 | loss of formaldehyde |
| OCC1(Cl)SC1=S | -36 ± 2 | 241 ± 2 |  |
| S=C1OCSC1Cl | -101 ± 2 | 250 ± 2 |  |


Reactions of CC[SiH2]C(C)C=N

| product | reaction energy (kJ/mol) | barrier (kJ/mol) | kind |
|---|---|---|---|
| C/C=C\N[SiH2]CC | -52 ± 2 | 137 ± 2 | [1,3] shift of a group |
| CC[SiH2]CC.[C-]#[NH+] | 106 ± 2 | 364 ± 2 |  |
| C[C@H]1[SiH2]CC[C@H]1N | -31 ± 2 | 385 ± 2 |  |
| C#N.CC[SiH2]CC | 42 ± 2 | 416 ± 2 | loss of hydrogen cyanide |


Reactions of C1=CNCC1.CC(C)(N)OS

| product | reaction energy (kJ/mol) | barrier (kJ/mol) | kind |
|---|---|---|---|
| CC(C)(N)OSC1CCCN1 | -94 ± 3 | 110 ± 3 | addition |
| CC(C)(N)O[C@H]1CCN[C@H]1S | -132 ± 3 | 213 ± 9 |  |
| C[C@](N)(C[C@@H]1CCNC1)OS | -74 ± 3 | 411 ± 3 | addition |


Reactions of C=CN(C)C.O=S=O

| product | reaction energy (kJ/mol) | barrier (kJ/mol) | kind |
|---|---|---|---|
| CN(C)[C]CS(=O)O | 128 ± 2 | 137 ± 2 | addition |
| CN(C)/C=C\S(=O)O | 30 ± 2 | 177 ± 2 | addition |
| CN(C)/C=C/S(=O)O | 16 ± 2 | 183 ± 2 | addition |
| CC1N(C)COS1=O | -31 ± 2 | 188 ± 2 |  |
| C=CN(C)S(=O)OC | 31 ± 2 | 259 ± 2 |  |
| C/N=C/CS(=O)OC | 31 ± 2 | 290 ± 2 |  |
| C=CN(C)CS(=O)O | 19 ± 2 | 309 ± 3 | addition |